Loss of hydrogen cyanide: 6 computed examples (gas phase, no zero-point energy; products apart; closed-shell steps only; ±0.6 kcal/mol)

(reaction energy, barrier; kcal/mol)
CO[SiH2]C(C)C=N | C#N.CC[SiH2]OC | 9.6 | 101.4
C=NOC(=C)CC(=C)F | C#N.C=C(F)CC(C)=O | -38.5 | 25.3
N=CC(N)C#CC=C=CO | C#N.NC=C=CC=C=CO | 5.2 | 40.7
C=NNC1=NCC1(C)C | C#N.CC1(C)CN=C1N | -14.8 | 72.7
C=C(CC=N)C(=C)OCC | C#N.C=C(C)C(=C)OCC | 8.0 | 45.7
CC[C@@H]1NC=N[C@@H]1C#N | C#N.CCC1C=NC=N1 | 22.3 | 66.0